Addition, calculated reaction energy (electronic energies, gas phase; relative to separate molecules; closed-shell steps only; ±3 kJ/mol)

(reaction energy; kJ/mol)
Br.CN(C)c1ccccn1>>CN(C)C1=NCC(Br)C=C1  +36
C=C(CN)CBr.CSCC(C)=N>>CSC/C(C)=N\C(C)(CN)CBr  -56
C=C/C=C/OC.NCc1ccccn1>>COC/C=C\Cc1ccc(CN)nc1  -66
Cc1ccccn1.[N-]=[N+]=N>>CC1=CCC(N=[N+]=[N-])C=N1  +64
BC.O=Cc1ccccn1>>CB[C@@H]1C=C[C@@H](C=O)N=C1  +4
C#CCc1ccccn1.CO>>CO/C=C/Cc1ccccn1  -130
C=C(F)CCF.NO[C@@H]1O[C@H]1S>>NO[C@@H]1O[C@H]1SC[C@@H](F)CCF  -83
Br.Clc1ccccn1>>ClC1=NC(Br)C=CC1  +42
Nc1ccccn1.[SiH4]>>NC1=NC([SiH3])C=CC1  +2
C#N.C=CCc1ccccn1>>C=CCC1=NC(C#N)C=CC1  +24
CCO.O=[N+]([O-])c1ccccn1>>C[C@@H](O)[C@H]1C=CCC([N+](=O)[O-])=N1  +8
C#Cc1ccccn1.C=P>>C=PC=C=C1CC=CC=N1  -5
C=C(S)C1=NC1.CC1[SiH2]C1=N>>C=C(S[C@@]1(N)[SiH2][C@@H]1C)C1=NC1  -127
CC/C=C\F.O/C(F)=C/F>>CCCC(F)O/C(F)=C/F  -101
B.Oc1ccccn1>>B[C@@H]1C=CC=N[C@H]1O  +30